Computed reactions, easiest found (gas phase, no zero-point energy; products apart; closed-shell steps only; from a machine-learned potential)

reactant: C=CC(F)C=C=C=CC
product: C[C@@H]1C#C[C@@H]2[C@@H](F)[C@@H]2C1
barrier: 40.0 ± 0.6 kcal/mol
reaction energy: 18.2 ± 0.6 kcal/mol

reactant: C=CC(F)C=C=C=CC
product: C#C/C=C/C.C=C=CF
barrier: 71.0 ± 0.6 kcal/mol
reaction energy: 32.8 ± 0.6 kcal/mol

reactant: C=CC(F)C=C=C=CC
product: C#C.CC=C=C/C=C\F
barrier: 73.9 ± 0.6 kcal/mol
reaction energy: 29.3 ± 0.6 kcal/mol

reactant: C=CC(F)C=C=C=CC
product: CC#CC1=CC(F)CC1
barrier: 80.5 ± 2.1 kcal/mol
reaction energy: -32.8 ± 0.6 kcal/mol

reactant: CC(N)C(N)=C=C=C=O
product: CC=N.NC#CC=C=O
barrier: 38.2 ± 0.7 kcal/mol
reaction energy: 14.7 ± 0.7 kcal/mol

reactant: CC(N)C(N)=C=C=C=O
product: CC(N)C(=N)C#CC=O
barrier: 44.6 ± 0.7 kcal/mol
reaction energy: -7.2 ± 0.6 kcal/mol

reactant: CC(N)C(N)=C=C=C=O
product: CC(N)C(=N)C1=CC1=O
barrier: 46.8 ± 2.1 kcal/mol
reaction energy: -2.9 ± 0.7 kcal/mol

reactant: CC(N)C(N)=C=C=C=O
product: C/C=C(/N)C#CC(N)=O
barrier: 49.1 ± 0.7 kcal/mol
reaction energy: -29.4 ± 0.7 kcal/mol

reactant: CC(N)C(N)=C=C=C=O
product: CC(N)C(=N)C=C=C=O
barrier: 50.1 ± 0.7 kcal/mol
reaction energy: -12.4 ± 0.6 kcal/mol

reactant: CC(N)C(N)=C=C=C=O
product: C[C@@H]1N[C@]1(N)C#CC=O
barrier: 62.0 ± 0.7 kcal/mol
reaction energy: 6.2 ± 0.6 kcal/mol

reactant: C[C@@H](O)[C@H](O)c1ccc(Cl)cc1
product: C=CC(O)c1ccc(Cl)cc1.O
barrier: 74.4 ± 0.8 kcal/mol
reaction energy: 18.4 ± 0.8 kcal/mol

reactant: C[C@@H](O)[C@H](O)c1ccc(Cl)cc1
product: C[C@H]1O[C@@H]2CC(Cl)=CC=C2[C@H]1O
barrier: 86.0 ± 0.9 kcal/mol
reaction energy: 26.8 ± 0.8 kcal/mol

reactant: C[C@@H](O)[C@H](O)c1ccc(Cl)cc1
product: C[C@H]1Oc2cc(Cl)ccc2[C@H]1O.[H][H]
barrier: 108.8 ± 0.9 kcal/mol
reaction energy: 24.5 ± 0.8 kcal/mol

reactant: C[Si](C)(C)[C@@H](O)[C@H](O)CC(F)(F)F
product: C[Si](C)(C)C(O)/C=C/C(F)(F)F.O
barrier: 63.5 ± 0.9 kcal/mol
reaction energy: 12.8 ± 0.9 kcal/mol

reactant: C[Si](C)(C)[C@@H](O)[C@H](O)CC(F)(F)F
product: C.C=[Si](C)[C@@H](O)[C@H](O)CC(F)(F)F
barrier: 90.2 ± 0.9 kcal/mol
reaction energy: 52.3 ± 0.9 kcal/mol

reactant: C[Si](C)(C)[C@@H](O)[C@H](O)CC(F)(F)F
product: CC(F)(F)F.C[Si](C)(C)C(O)C=O
barrier: 91.6 ± 0.9 kcal/mol
reaction energy: 6.8 ± 0.9 kcal/mol

reactant: C[Si](C)(C)[C@@H](O)[C@H](O)CC(F)(F)F
product: C[Si](C)(C)CO.O=CCC(F)(F)F
barrier: 96.2 ± 0.9 kcal/mol
reaction energy: 19.1 ± 0.9 kcal/mol

reactant: C[Si](C)(C)[C@@H](O)[C@H](O)CC(F)(F)F
product: C[Si](C)(C)[C@@H]([C@@H](O)CO)C(F)(F)F
barrier: 97.9 ± 0.9 kcal/mol
reaction energy: -3.5 ± 0.9 kcal/mol